Calculated reaction energies (electronic energies, gas phase; relative to the pair in contact; products in contact; ±0.8 kcal/mol)

{"reactant": "C=[OH+].FC(F)(F)C1C=CCC1", "reactions_kcal_mol": [{"product": "[OH+]=C[C@H]1CC[C@@H](C(F)(F)F)C1", "reaction_energy": -24.1, "type": "addition"}, {"product": "F[C+](F)C1C=CCC1.OCF", "reaction_energy": 17.2, "type": "halogen transfer"}]}

---

{"reactant": "BrC1C=CCC1.C[C+](C)C", "reactions_kcal_mol": [{"product": "C.C[C+](C)[C@H]1CC=C[C@@H]1Br", "reaction_energy": -7.9}]}